Reactions found by calculation (gas phase, electronic energies; reactants and products apart; from a machine-learned potential, ±0.04 eV)

reactant: CN(C)[CH2:1][O:2][N:3]=C=[S:4]
product: C(#[N:3])[SH:4].CN(C)[CH:1]=[O:2]
bonds: broken C1–H5, O2–N3; formed S4–H5
barrier: 1.21 eV
reaction energy: -2.08 eV

* * *

reactant: NC(N)(N)C[OH:1].O=C(Br)N1[PH:2][S:3]1
product: NC(N)(N)C[O:1][PH:2]N(C(=O)Br)[SH:3]
bonds: broken O1–H4, P2–S3; formed O1–P2, H4–S3
barrier: 0.73 eV
reaction energy: -1.31 eV

reactant: NC(N)(CO)[NH2:1].O=C(Br)N1[PH:2][S:3]1
product: NC(N)(CO)[NH2+:1][PH:2]N(C(=O)Br)[S-:3]
bonds: broken P2–S3; formed N1–P2
barrier: 1.11 eV
reaction energy: -0.37 eV